Computed reactions, easiest found (gas phase, no zero-point energy; reactants and products apart; closed-shell steps only)

**NC1=CO[C@H]2O[C@@]12F**

| product | barrier (kJ/mol) | reaction energy (kJ/mol) |
|---|---|---|
| N/C(C=O)=C(\F)C=O | 90 ± 2 | -105 ± 2 |
| NC1=COC(F)C1=O | 99 ± 2 | -116 ± 2 |

---

**N#CC(=O)N1CNC1**

| product | barrier (kJ/mol) | reaction energy (kJ/mol) |
|---|---|---|
| C=NC/N=C(\O)C#N | 136 ± 2 | -19 ± 2 |
| C=[NH+]C/N=C(\[O-])C#N | 141 ± 2 | 64 ± 2 |
| C=[NH+]C/N=C(/[O-])C#N | 162 ± 2 | 79 ± 2 |
| C=NCNC(=O)C#N | 287 ± 2 | -57 ± 2 |

---

**BN=C=O.C#CCN(C)N**

| product | barrier (kJ/mol) | reaction energy (kJ/mol) |
|---|---|---|
| C=C(BN=C=O)CN(C)N | 19 ± 3 | -210 ± 3 |
| B=NC(=O)C(=C)CN(C)N | 142 ± 3 | -105 ± 3 |
| B/N=C(\O)NN(C)CC#C | 144 ± 3 | -32 ± 3 |
| B=NC(=O)/C=C/CN(C)N | 148 ± 3 | -121 ± 3 |

---

**CC1=C(NN)C1.CN1NC1O**

| product | barrier (kJ/mol) | reaction energy (kJ/mol) |
|---|---|---|
| C[C@H]1C[C@]1(NN)O[C@H]1NN1C | 91 ± 3 | -160 ± 3 |

---

**N#CN1[C@H](N)C[C@H]1O**

| product | barrier (kJ/mol) | reaction energy (kJ/mol) |
|---|---|---|
| N[C@@H]1C[C@@H](O)N=C=N1 | 130 ± 2 | 77 ± 2 |
| N=C=NC(N)CC=O | 131 ± 2 | -23 ± 2 |
| N=C=NC(O)CC=N | 137 ± 2 | -11 ± 2 |
| N#CNC(N)CC=O | 201 ± 2 | -45 ± 2 |
| C=CO.N#C/N=C\N | 215 ± 2 | 26 ± 2 |

---

**N#CCC1C[CH+]CCC1**

| product | barrier (kJ/mol) | reaction energy (kJ/mol) |
|---|---|---|
| N#CC[C+]1CCCCC1 | 21 ± 3 | -3 ± 3 |
| [NH+]#CCC1C=CCCC1 | 30 ± 3 | -69 ± 3 |
| N#CCC1[CH+]CCCC1 | 122 ± 3 | 39 ± 3 |
| N#CC1[CH+]CCCCC1 | 159 ± 3 | 31 ± 3 |

---

**CS[C@H]1NP[C@@H]1Cl**

| product | barrier (kJ/mol) | reaction energy (kJ/mol) |
|---|---|---|
| CSC1CP(Cl)N1 | 236 ± 2 | -123 ± 2 |
| CSC1C=PN1.Cl | 238 ± 2 | 57 ± 2 |
| CSC12C=[PH]1N2.Cl | 257 ± 2 | 56 ± 2 |
| CSC=N.P=CCl | 292 ± 9 | 99 ± 2 |

---

**C=CN(OCC)C(=C)Cl**

| product | barrier (kJ/mol) | reaction energy (kJ/mol) |
|---|---|---|
| C=C/N=C(/C)Cl.CC=O | 111 ± 3 | -165 ± 3 |
| C=C(Cl)/N=C/C.CC=O | 135 ± 3 | -149 ± 3 |
| C=C/N=C(\C)Cl.CC=O | 146 ± 3 | -143 ± 3 |
| C=C(Cl)/N=C\C.CC=O | 153 ± 3 | -126 ± 3 |
| C#C.CCO/N=C(/C)Cl | 258 ± 3 | 85 ± 3 |
| C#C.CCO/N=C(\C)Cl | 277 ± 3 | 96 ± 3 |

---

**C/N=C(/C)C#N.SC1C=CCC1**

| product | barrier (kJ/mol) | reaction energy (kJ/mol) |
|---|---|---|
| C=N[C@](C)(C#N)[C@@H]1CC[C@@H](S)C1 | 135 ± 4 | -88 ± 4 |

---

**C=C(O)C(CO)(OC)OC**

| product | barrier (kJ/mol) | reaction energy (kJ/mol) |
|---|---|---|
| C=O.COC(OC)=C(C)O | 195 ± 2 | 95 ± 2 |
| C=O.CO/C(CO)=C(/C)O | 205 ± 2 | 65 ± 2 |
| C=C(O)C1(OC)CO1.CO | 206 ± 2 | 121 ± 2 |
| COC(CO)(OC)C(C)=O | 284 ± 2 | -30 ± 2 |
| C=C(O)C(=O)CO.COC | 314 ± 2 | 20 ± 2 |
| COC1(OC)COCC1O | 381 ± 2 | -14 ± 2 |

---

**C=COCOC(=O)O**

| product | barrier (kJ/mol) | reaction energy (kJ/mol) |
|---|---|---|
| C=O.O=CCC(=O)O | 214 ± 1 | 47 ± 1 |
| C=COCO.O=C=O | 244 ± 1 | -10 ± 1 |
| O=C1OCCOCO1 | 304 ± 2 | 9 ± 1 |
| O[C@]12OCO[C@H]1CO2 | 308 ± 1 | 89 ± 1 |
| C=C.O=COC(=O)O | 407 ± 1 | 16 ± 1 |

---

**CC(C)=C(Cl)N(O)CCl**

| product | barrier (kJ/mol) | reaction energy (kJ/mol) |
|---|---|---|
| CC(C)/C(Cl)=[N+](\[O-])CCl | 159 ± 3 | 16 ± 3 |
| C=C(C)/C(Cl)=N\CCl.O | 227 ± 9 | -88 ± 3 |
| C/C(Cl)=C(\C)N(O)CCl | 358 ± 3 | 3 ± 3 |